Computed activation energies (gas phase, electronic energies; from a machine-learned potential)

reactant: c1ccc(C2CS2)cc1
product: S/C=C/c1ccccc1
barrier: 202 ± 9 kJ/mol

reactant: c1ccc(C2CS2)cc1
product: S=CCc1ccccc1
barrier: 213 ± 3 kJ/mol

reactant: c1ccc(C2CS2)cc1
product: C=C(S)c1ccccc1
barrier: 256 ± 9 kJ/mol